Isomers by computed energy, kcal/mol (gas phase, electronic energies; best shapes found; ±0.7 kcal/mol)

O=C(CN[N+](=O)[O-])OCF < O=C(C/N=[N+](\[O-])O)OCF < N=[N+]([O-])OCC(=O)OCF
0.0, 9.1, 16.7